Addition, calculated barrier and reaction energy (gas phase, no zero-point energy; relative to separate molecules; closed-shell steps only; ±2 kJ/mol)

(barrier, reaction energy; kJ/mol)
C#CC/C=C/N(C)C.Cl → C#CCC(Cl)CN(C)C: 178, -60
CP(C)C=C=O.[N-]=[N+]=N → CP(C)CC(=O)N=[N+]=[N-]: 95, -128
C=CC=C=O.CBC → CB(C)C/C=C\C=O: 37, -136
C1=CCC=C1.C=C=O → CC(=O)C1C=CC=C1: 127, -117
C=C(C)C=C=O.F → CC(C=C=O)CF: 236, -31
C=CO.COC(=O)C=C=O → COC(O)(C=C=O)CC=O: 127, -8